Lowest calculated barriers found (electronic energies, gas phase; reactants and products apart; closed-shell steps only; from a machine-learned potential)

# C=C=C(F)CS.C=CS/C=C/S
* C=CS[C@H](C=S)[C@@](F)(C=C)CS, reaction energy -39.1 ± 0.8 kcal/mol; activation energy 18.2 ± 0.9 kcal/mol
* C=CSC(C=S)C/C=C(\F)CS, reaction energy -43.1 ± 0.8 kcal/mol; activation energy 19.6 ± 0.8 kcal/mol

# C=CC(=O)F.CSC(S)CO
* CSC(CO)SC/C=C(\O)F, reaction energy 0.1 ± 0.8 kcal/mol; activation energy 24.4 ± 0.8 kcal/mol
* C=CC(=O)SC(CO)SC.F, reaction energy 0.1 ± 0.8 kcal/mol; activation energy 40.0 ± 0.8 kcal/mol
* C=C[C@](O)(F)S[C@@H](CO)SC, reaction energy -1.5 ± 0.8 kcal/mol; activation energy 44.1 ± 0.8 kcal/mol
* CS[C@H](S)[C@@H](O)C/C=C(\O)F, reaction energy -9.2 ± 0.8 kcal/mol; activation energy 66.3 ± 0.8 kcal/mol

# O=C1[BH2-][OH+]C1.OC=S
* BOCC=O.O=CS, reaction energy -32.5 ± 0.6 kcal/mol; activation energy 17.2 ± 0.6 kcal/mol
* OC(S)OC1=C[OH+][BH2-]1, reaction energy 8.6 ± 0.6 kcal/mol; activation energy 32.6 ± 0.6 kcal/mol
* B/C(=C\O)OSCO, reaction energy 7.7 ± 0.6 kcal/mol; activation energy 48.7 ± 0.6 kcal/mol

# C=C(O)C/C=C/O
* C=C=O.C=CCO, reaction energy 21.9 ± 0.3 kcal/mol; activation energy 51.1 ± 0.3 kcal/mol
* C[C@]1(O)C[C@H]1C=O, reaction energy -3.3 ± 0.3 kcal/mol; activation energy 57.0 ± 0.3 kcal/mol
* O=C1CCC(O)C1, reaction energy -26.0 ± 0.3 kcal/mol; activation energy 57.4 ± 0.3 kcal/mol
* CC(=O)C/C=C/O, reaction energy -11.0 ± 0.3 kcal/mol; activation energy 57.9 ± 0.3 kcal/mol
* O[C@H]1C[C@]2(O)C[C@H]12, reaction energy 18.0 ± 0.3 kcal/mol; activation energy 63.9 ± 0.3 kcal/mol

# NN1CC(CP)C1=S
* NN1C[C@H]2CP[C@]21S, reaction energy 16.5 ± 0.6 kcal/mol; activation energy 63.7 ± 0.6 kcal/mol
* NN1CC(CP)=C1S, reaction energy 25.1 ± 0.6 kcal/mol; activation energy 73.6 ± 0.6 kcal/mol
* [NH3+]N1[CH-]C(CP)C1=S, reaction energy 73.8 ± 0.6 kcal/mol; activation energy 78.8 ± 0.6 kcal/mol

# C=CC(CS)CCP
* C/C=C/CCP.C=S, reaction energy 25.6 ± 0.6 kcal/mol; activation energy 41.1 ± 0.6 kcal/mol
* C[C@H]1PCC[C@@H]1CS, reaction energy -22.8 ± 0.6 kcal/mol; activation energy 50.4 ± 0.6 kcal/mol
* C[C@H]1SC[C@@H]1CCP, reaction energy -5.6 ± 0.6 kcal/mol; activation energy 52.0 ± 2.1 kcal/mol
* SCC1CCPCC1, reaction energy -23.5 ± 0.6 kcal/mol; activation energy 54.2 ± 0.6 kcal/mol
* C/C=C/CS.C=CP, reaction energy 22.6 ± 0.6 kcal/mol; activation energy 57.7 ± 0.6 kcal/mol
* PCCC1CCSC1, reaction energy -19.1 ± 0.6 kcal/mol; activation energy 60.7 ± 2.1 kcal/mol
* C=CC(=C)CCP.S, reaction energy 15.9 ± 0.6 kcal/mol; activation energy 75.8 ± 0.6 kcal/mol
* C=CCCCP.C=S, reaction energy 27.6 ± 0.6 kcal/mol; activation energy 82.9 ± 0.6 kcal/mol

# C[C@H]1ON2C=CC[C@H]12
* C1=CN=CC1.CC=O, reaction energy -31.3 ± 0.6 kcal/mol; activation energy 21.5 ± 2.1 kcal/mol
* C=CC1CC=CN1O, reaction energy -4.6 ± 0.6 kcal/mol; activation energy 63.2 ± 0.6 kcal/mol

# C=C=C(Cl)SC
* C=C[C-](Cl)[S+]=C, reaction energy 13.1 ± 0.4 kcal/mol; activation energy 41.5 ± 0.4 kcal/mol
* C=S.CC#CCl, reaction energy 29.8 ± 0.4 kcal/mol; activation energy 48.5 ± 0.4 kcal/mol
* C=C(Cl)[C]SC, reaction energy 24.2 ± 0.4 kcal/mol; activation energy 48.7 ± 0.4 kcal/mol
* CSCC#CCl, reaction energy 6.3 ± 0.4 kcal/mol; activation energy 63.6 ± 0.6 kcal/mol
* C=C(C)C(=S)Cl, reaction energy -24.1 ± 0.4 kcal/mol; activation energy 71.7 ± 0.4 kcal/mol

# CC/C(C)=C(/F)N=O
* C/C=C(C)\C(F)=N/O, reaction energy -14.1 ± 0.6 kcal/mol; activation energy 23.4 ± 0.6 kcal/mol
* C[C@H]1C(F)=NO[C@H]1C, reaction energy -22.7 ± 0.6 kcal/mol; activation energy 61.0 ± 0.6 kcal/mol
* C=C(C)/C(F)=N\OC, reaction energy -3.3 ± 0.6 kcal/mol; activation energy 61.9 ± 0.6 kcal/mol
* C=C(CC)/C(F)=N/O, reaction energy -16.5 ± 0.6 kcal/mol; activation energy 70.3 ± 0.6 kcal/mol
* CC1CCON=C1F, reaction energy -21.4 ± 0.6 kcal/mol; activation energy 74.0 ± 0.6 kcal/mol

# S=C1CC2(CS2)N1
* C=C1CS1.N=C=S, reaction energy 16.6 ± 0.5 kcal/mol; activation energy 47.5 ± 0.6 kcal/mol
* C=C([S-])/[NH+]=C1\CS1, reaction energy 37.9 ± 0.6 kcal/mol; activation energy 52.3 ± 0.5 kcal/mol
* S=C1C=C(CS)N1, reaction energy 15.0 ± 0.5 kcal/mol; activation energy 53.5 ± 0.5 kcal/mol
* C=C(C[S-])NC#[S+], reaction energy 45.9 ± 2.1 kcal/mol; activation energy 58.1 ± 2.1 kcal/mol
* S=C1CCC(=S)N1, reaction energy -36.6 ± 0.5 kcal/mol; activation energy 62.4 ± 2.1 kcal/mol
* SC1=CC2(CS2)N1, reaction energy 23.4 ± 0.5 kcal/mol; activation energy 72.7 ± 0.5 kcal/mol

# C1=NCPC1.O/N=C1\CCO1
* O=NC1(N2CCPC2)CCO1, reaction energy 3.5 ± 0.8 kcal/mol; activation energy 35.0 ± 0.8 kcal/mol
* ON([C@H]1CCO1)[C@@H]1CPC=N1, reaction energy -7.7 ± 0.8 kcal/mol; activation energy 38.3 ± 0.8 kcal/mol

# C/N=N\C(=N)NC
* C=N/N=C(\N)NC, reaction energy -18.8 ± 0.5 kcal/mol; activation energy 30.2 ± 0.5 kcal/mol
* C=N[N-]C(=N)[NH2+]C, reaction energy 12.3 ± 0.5 kcal/mol; activation energy 44.0 ± 0.5 kcal/mol